Calculated reactions, lowest barriers found (gas phase, electronic energies; reactants and products apart; closed-shell steps only)

reaction, barrier, reaction energy (kJ/mol)
N#C/C=C(\N)C=O >> N=C=CC(=N)C=O  232 ± 2  122 ± 2
N#C/C=C(\N)C=O >> N#CC=C=N.[C-]#[O+].[H][H]  378 ± 2  214 ± 2
N=NC1=C2C(S)=CC2C=N1 >> N=NC1=NC=CC12C=C2S  121 ± 3  1 ± 3
N=NC1=C2C(S)=CC2C=N1 >> N=NC1=C=C(S)C=CC=N1  152 ± 3  -13 ± 3
N=NC1=C2C(S)=CC2C=N1 >> N#N.SC1=CC2C=[NH+][C-]=C12  156 ± 3  -26 ± 3
N=NC1=C2C(S)=CC2C=N1 >> N=NC1=NC=C2C=C(S)C21  159 ± 3  -17 ± 3
N=NC1=C2C(S)=CC2C=N1 >> N#N.SC1=CC2CN=C=C12  249 ± 3  19 ± 9
N=NC1=C2C(S)=CC2C=N1 >> N=NC1=CC(C=C=S)C=N1  275 ± 3  -95 ± 3
N=NC1=C2C(S)=CC2C=N1 >> Sc1[nH]nc2ncccc12  290 ± 3  -394 ± 3
Cc1cccc(N)c1 >> CC1=CC=CC(=N)C1  332 ± 2  107 ± 2
Cc1cccc(N)c1 >> CC1=CC(=N)CC=C1  334 ± 2  109 ± 2
Cc1cccc(N)c1 >> C=C1C=CCC(N)=C1  416 ± 2  108 ± 2
Cc1cccc(N)c1 >> CC1=C=CC=C(N)C1  455 ± 3  309 ± 2
N#CN1NN=C1N >> N#C/N=C(\N)N=N  68 ± 2  -152 ± 2
N#CN1NN=C1N >> N#C[N-]NN=C=[NH2+]  136 ± 2  106 ± 2
N#CN1NN=C1N >> N=C=NNN=C=N  236 ± 2  33 ± 2
N#CN1NN=C1N >> N#CN1NNC1=N  285 ± 2  14 ± 2
CC(C=O)NN.NCN=C=CF >> CC(COC(=C\F)/N=C/N)NN  134 ± 4  -139 ± 4
C#CN(C)C(C)(C)C >> C=C(C)C.C=C=NC  206 ± 2  18 ± 2
C#CN(C)C(C)(C)C >> CN1[C]CCC1(C)C  233 ± 2  -42 ± 2
C#CN(C)C(C)(C)C >> CN1C=C1C(C)(C)C  332 ± 9  113 ± 2